Isomers by computed energy, kcal/mol (electronic energies, gas phase; best shapes found; from a machine-learned potential, ±0.5 kcal/mol)

isomer,energy
C[C@@H]1OC[C@H](CO)O1,0.0
CC(O)OC1COC1,20.9
CC(O)O[C-]1C[OH+]C1,108.4

---

isomer,energy
CC(=N)CC(N)=O,0.0
C=C(N)CC(N)=O,3.7
CC(=N)/C=C(\N)O,12.8
CC(=N)CC(=N)O,13.6